Computed reactions, easiest found (gas phase, electronic energies; relative to separate molecules; ±0.05 eV)

# C=P.Cc1ccc(-c2ccccc2)cc1

| product | reaction energy (eV) | barrier (eV) |
|---|---|---|
| CC1=C[C@H]2PC[C@@H]1C=C2c1ccccc1 | -0.41 | 0.72 |
| C=P[C@H]1C=C(C)C=C[C@@H]1c1ccccc1 | 0.39 | 1.91 |